Loss of water, calculated reaction energy and barrier (electronic energies, gas phase; products apart; closed-shell steps only; from a machine-learned potential)

(reaction energy, barrier; kcal/mol)
CN(O)/C=C(\N)N=O → C/N=C\C(=N)N=O.O: -8.3 ± 2.1, 42.2 ± 2.1
CCC(C)(C)OC(O)(S)Br → CCC(C)(C)OC(=S)Br.O: 3.7 ± 0.7, 44.9 ± 0.7
OC1(O)CNOC1=S → O.O=C1CNOC1=S: 16.9 ± 0.6, 48.4 ± 0.6
C=C(C)[C@@H](CCl)[C@@H](O)NC → C=C(C)C(/C=N\C)CCl.O: 15.6 ± 0.7, 55.4 ± 0.7
C[C@@H]1CO[C@@H](N)N1O → CC1=NC(N)OC1.O: -29.4 ± 0.6, 56.8 ± 0.6
C[C@@H]1C=C=C[C@@H](NO)C1 → CC1C=C=CC(=N)C1.O: -30.7 ± 0.6, 59.4 ± 0.6
CC1=CC(NO)N(C)CC1 → CC1=CC(=N)N(C)CC1.O: -40.8 ± 0.7, 60.0 ± 0.7
C[C@@H]1OC(=O)N[C@@H]1O → CC1C=NC(=O)O1.O: 19.8 ± 0.6, 60.1 ± 0.6
ON1[C@@H](F)CC[C@@H]1C=S → FC1CCC(C=S)=N1.O: -28.4 ± 0.6, 61.9 ± 0.6
C=C(C)[C@@](C)(F)C[C@H](O)[SiH3] → C=C(C)C(C)(F)/C=C\[SiH3].O: 8.7 ± 0.7, 69.3 ± 0.7
CO[C@@H](C)C#C[C@H](C)O → C=CC#CC(C)OC.O: 11.2 ± 0.4, 70.2 ± 0.4
OCCc1ccn[nH]1 → C=Cc1ccn[nH]1.O: 12.0 ± 0.6, 70.4 ± 0.6
C=C(Cl)NCCO → C=CNC(=C)Cl.O: 9.9 ± 0.5, 72.3 ± 0.5
C[C@@H](N=N)[C@@H](O)CO → C/C(=C/CO)N=N.O: 9.4 ± 0.6, 73.7 ± 0.6
CC[C@@](C)(O)[C@H](N)O → C/C=C(/C)C(N)O.O: 18.5 ± 0.6, 74.2 ± 0.6
C[C@@H](O)[C@@]1(Cl)CCO1 → C=CC1(Cl)CCO1.O: 18.0 ± 0.6, 74.8 ± 0.6
O=C(O)Cc1ccn[nH]1 → O.O=C=Cc1ccn[nH]1: 37.9 ± 0.6, 76.3 ± 0.6
CNC(=O)/C(F)=C/CO → C=C=C(F)C(=O)NC.O: 29.6 ± 0.6, 76.7 ± 0.6
C=C(C)c1cc(CC(=O)O)[nH]n1 → C=C(C)c1cc(C=C=O)[nH]n1.O: 37.4 ± 0.8, 77.2 ± 0.8